Easiest reactions found, calculated (electronic energies, gas phase; reactants and products apart; closed-shell steps only; from a machine-learned potential)

Start: C#C.C=CN(C)C
* CN(C)C1C=CC1, activation energy 188 ± 2 kJ/mol   energy change -113 ± 2 kJ/mol  ([2+2] cycloaddition)
* C#CC=C.CNC, activation energy 251 ± 2 kJ/mol   energy change -12 ± 2 kJ/mol
* C=C/C=C/N(C)C, activation energy 290 ± 2 kJ/mol   energy change -183 ± 2 kJ/mol  (addition)


Start: COc1ccc(C(=O)CCC=O)cc1
* C=CC(=O)c1ccc(OC)cc1.C=O, activation energy 336 ± 3 kJ/mol   energy change 140 ± 2 kJ/mol  (loss of formaldehyde)


Start: C=CC1=NCSCC1C
* C=C/C(=C\C)N=C.C=S, activation energy 220 ± 3 kJ/mol   energy change 198 ± 3 kJ/mol  (retro-[4+2] cycloaddition)
* C=C/C(=C/C)N=C.C=S, activation energy 239 ± 3 kJ/mol   energy change 196 ± 3 kJ/mol  (retro-[4+2] cycloaddition)
* C/C=C1\N=CSCC1C, activation energy 278 ± 3 kJ/mol   energy change -37 ± 3 kJ/mol  ([1,5] hydrogen shift)
* C=C/C(N=C)=C(\C)CS, activation energy 287 ± 3 kJ/mol   energy change 80 ± 3 kJ/mol
* C=C[C@H](N=C)[C@H](C)C=S, activation energy 294 ± 3 kJ/mol   energy change 101 ± 3 kJ/mol
* C=N/C(=C\C)C(C)C=S, activation energy 297 ± 3 kJ/mol   energy change 83 ± 3 kJ/mol
* C=C[C@H](N=C)[C@@H](C)C=S, activation energy 304 ± 3 kJ/mol   energy change 101 ± 3 kJ/mol
* C.C=CC1=CCSC=N1, activation energy 328 ± 3 kJ/mol   energy change 54 ± 3 kJ/mol  (loss of methane)


Start: C#Cc1ccc(C)cc1.c1cc[nH]c1
* Cc1ccc(C2=C[C@H]3C=C[C@@H]2N3)cc1, activation energy 133 ± 4 kJ/mol   energy change -25 ± 4 kJ/mol  ([4+2] cycloaddition)
* C=C=C1C=CC(C)=CC1c1cc[nH]c1, activation energy 308 ± 5 kJ/mol   energy change 27 ± 4 kJ/mol  (addition)


Start: Cc1cc(F)n[nH]1.Cc1o[nH]soc1F
* C[C@]12C=C(F)N(N1)[C@]1(C)ONSO[C@]21F, activation energy 186 ± 5 kJ/mol   energy change 65 ± 4 kJ/mol  ([4+2] cycloaddition)
* C=C1NN=C(F)[C@H]1[C@]1(C)ONSO[C@H]1F, activation energy 213 ± 4 kJ/mol   energy change -3 ± 4 kJ/mol  (addition)
* CC1=C[C@](F)([C@]2(C)ONSO[C@H]2F)N=N1, activation energy 215 ± 4 kJ/mol   energy change 13 ± 4 kJ/mol  (addition)
* C=C1ONSO[C@]1(F)[C@@H]1C(F)=NN[C@H]1C, activation energy 235 ± 4 kJ/mol   energy change 10 ± 4 kJ/mol  (addition)
* C=C1ONSO[C@]1(F)[C@H]1C(F)=NN[C@@H]1C, activation energy 237 ± 4 kJ/mol   energy change 32 ± 4 kJ/mol  (addition)


Start: C#CC#N.C#[N+][O-]
* N#Cc1cnoc1, activation energy 54 ± 2 kJ/mol   energy change -334 ± 2 kJ/mol  ([3+2] cycloaddition)
* N#Cc1ccno1, activation energy 55 ± 2 kJ/mol   energy change -322 ± 2 kJ/mol  ([3+2] cycloaddition)
* C#Cc1ncno1, activation energy 66 ± 2 kJ/mol   energy change -215 ± 2 kJ/mol  ([3+2] cycloaddition)
* C#CC#[N+][O-].C#N, activation energy 277 ± 2 kJ/mol   energy change -7 ± 2 kJ/mol  (substitution at oxygen)


Start: C=C(F)C(C)(O)/C=C/C
* C=C[C@H]1[C@@](C)(O)[C@]1(C)F, activation energy 239 ± 3 kJ/mol   energy change 33 ± 3 kJ/mol
* C#CC(C)(O)/C=C/C.F, activation energy 328 ± 3 kJ/mol   energy change 123 ± 3 kJ/mol  (loss of hydrogen fluoride)
* C=C(F)C(C)=O.C=CC, activation energy 344 ± 3 kJ/mol   energy change 50 ± 3 kJ/mol  (loss of propene)
* C/C=C/C(C)=O.C=CF, activation energy 354 ± 3 kJ/mol   energy change 43 ± 3 kJ/mol
* C#CF.CC/C=C(\C)O, activation energy 361 ± 3 kJ/mol   energy change 229 ± 3 kJ/mol
* C.C=C(F)C(=O)/C=C/C, activation energy 369 ± 3 kJ/mol   energy change 28 ± 3 kJ/mol  (loss of methane)
* C=C/C=C(\C)C(=C)F.O, activation energy 373 ± 3 kJ/mol   energy change 30 ± 3 kJ/mol  (loss of water)


Start: C#Cc1cccs1.C1=CCC=C1
* C1=C[C@H]2C[C@@H]1C=C2c1cccs1, activation energy 89 ± 4 kJ/mol   energy change -147 ± 4 kJ/mol  ([4+2] cycloaddition)
* C#CC1=C[C@H]2[C@@H](S1)[C@@H]1C=C[C@H]2C1, activation energy 105 ± 4 kJ/mol   energy change -44 ± 4 kJ/mol  ([4+2] cycloaddition)
* C#C[C@]12SC=C[C@H]1[C@H]1C=C[C@@H]2C1, activation energy 120 ± 4 kJ/mol   energy change -28 ± 4 kJ/mol  ([4+2] cycloaddition)
* C#C[C@]12C=C[C@H](S1)[C@H]1C=CC[C@H]12, activation energy 123 ± 4 kJ/mol   energy change -18 ± 4 kJ/mol  ([4+2] cycloaddition)
* C#C[C@]12C=C[C@H](S1)[C@@H]1C=CC[C@@H]12, activation energy 127 ± 4 kJ/mol   energy change -21 ± 4 kJ/mol  ([4+2] cycloaddition)
* C1=C[C@H]2C=CC[C@H]2[C@@H]2C=CSC=12, activation energy 141 ± 4 kJ/mol   energy change 2 ± 4 kJ/mol  ([4+2] cycloaddition)
* C1=C[C@H]2C=CC[C@H]2[C@H]2C=CSC=12, activation energy 145 ± 9 kJ/mol   energy change 2 ± 4 kJ/mol  ([4+2] cycloaddition)
* C#CC1=CC(C2C=CC=C2)CS1, activation energy 152 ± 4 kJ/mol   energy change -15 ± 4 kJ/mol  (addition)
* C#CC1=CCC(C2C=CC=C2)S1, activation energy 169 ± 4 kJ/mol   energy change -18 ± 4 kJ/mol  (addition)
* C#C[C@H]1SC=C[C@@H]1C1C=CC=C1, activation energy 172 ± 4 kJ/mol   energy change 0 ± 4 kJ/mol  (addition)
* C#Cc1sccc1C1C=CCC1, activation energy 178 ± 4 kJ/mol   energy change -92 ± 4 kJ/mol  (addition)
* C#Cc1cc(C2C=CCC2)cs1, activation energy 193 ± 4 kJ/mol   energy change -88 ± 4 kJ/mol  (addition)
* C=C=C1SC=CC1C1=CC=CC1, activation energy 262 ± 9 kJ/mol   energy change -23 ± 4 kJ/mol  (addition)